Hydrogen shift, calculated (electronic energies, gas phase; closed-shell steps only; ±0.7 kcal/mol)

reaction energy in kcal/mol
- NCPc1ccc(N)cc1 → N=C1C=CC(PCN)=CC1: 28.3
- Nc1ccc(PCC=O)cc1 → N=C1C=CC(PCC=O)=CC1: 28.4
- CC1(Br)CCNCC1 → CC1(Br)[CH-]C[NH2+]CC1: 71.0
- C=C1CCC(OC)N1CC → C=C1[CH-]CC(OC)[NH+]1CC: 57.7
- OCC1=CNCO1 → OCC1[CH-][NH+]=CO1: 34.3
- COC(=O)CPc1ccc(N)cc1 → COC(=O)CPC1=CCC(=N)C=C1: 28.2